Lowest calculated barriers found (electronic energies, gas phase; closed-shell steps only)

# CC1=CC[SiH2]/C1=C/N

| product | barrier (eV) | reaction energy (eV) |
|---|---|---|
| CC1=C(C=[NH2+])[SiH-]CC1 | 2.71 ± 0.02 | +2.00 ± 0.09 |
| CC1=C(C=N)[SiH2]CC1 | 2.73 ± 0.03 | 0.00 ± 0.02 |
| CC1=C(CN)[Si@H]2C[C@@H]12 | 3.71 ± 0.03 | +2.03 ± 0.02 |